Computed activation energies (electronic energies, gas phase; ±3 kJ/mol)

CC1(C)CCC(Cl)=C(F)O1

| product | barrier (kJ/mol) | kind |
|---|---|---|
| C=C(C)C.C=C(Cl)C(=O)F | 173 | retro-[4+2] cycloaddition |
| C=C(C)CCC(Cl)C(=O)F | 192 |  |
| CC(C)=CCC(Cl)C(=O)F | 250 |  |
| C=C(C)CC/C(Cl)=C(\O)F | 254 |  |
| CC1(C)CC=C=C(F)O1.Cl | 387 | loss of hydrogen chloride |